[1,2] shift of a group, calculated (electronic energies, gas phase; closed-shell steps only)

barrier, reaction energy in kJ/mol
O=[N+]([O-])/C=C\B(O)O>>O=NO/C=C\B(O)O  237 ± 2  -11 ± 2
CC1CNCON1>>CC1CNC[NH+]1[O-]  233 ± 9  62 ± 2
CC1=CCNN=C1C>>[CH2-][NH+]1C=C(C)C(C)=N1  302 ± 3  288 ± 2
BC1(O)C=C1>>[OH+]=C1[BH2-]C=C1  5 ± 2  -79 ± 2
N#C/C=C/B(O)O>>[C-]#[N+]/C=C/B(O)O  247 ± 2  90 ± 2
O=[N+]([O-])/C=C/B(O)O>>O=NO/C=C/B(O)O  236 ± 2  -10 ± 2